Easiest reactions found, calculated (electronic energies, gas phase; products apart; closed-shell steps only; from a machine-learned potential)

CN(C)C(=O)/C=C/C(O)C#N

| product | barrier (eV) | reaction energy (eV) | kind |
|---|---|---|---|
| CN(C)C(=O)/C=C/C=O.[C-]#[NH+] | 2.77 ± 0.03 | 1.29 ± 0.03 |  |
| CN(C)C(O)=C=CC(O)C#N | 2.85 ± 0.03 | 1.60 ± 0.03 | [1,3] hydrogen shift |
| C=[N+](C)/C([O-])=C/CC(O)C#N | 3.14 ± 0.09 | 1.33 ± 0.03 | [1,5] hydrogen shift |
| CN(C)C(=O)C=C=CC#N.O | 3.65 ± 0.03 | 0.93 ± 0.03 | loss of water |

* * *

C=CC(=O)/C=C/CO

| product | barrier (eV) | reaction energy (eV) | kind |
|---|---|---|---|
| OC/C=C/C1=CCO1 | 2.34 ± 0.01 | 1.06 ± 0.01 | ring closure (ring of 4) |
| C=C/C(O)=C/C=C\O | 2.63 ± 0.01 | -0.06 ± 0.01 | [1,5] hydrogen shift |
| C#CCO.CC=C=O | 3.34 ± 0.02 | 1.91 ± 0.01 |  |
| C=C=CC(=O)C=C.O | 3.35 ± 0.01 | 0.91 ± 0.01 | loss of water |
| C=C1C(=O)C1CCO | 3.43 ± 0.09 | 1.49 ± 0.01 |  |
| C=CC(=O)C=C.C=O | 4.11 ± 0.01 | 0.90 ± 0.01 | loss of formaldehyde |

* * *

C[Si](C)(C)C(=O)/C=C/CO

| product | barrier (eV) | reaction energy (eV) | kind |
|---|---|---|---|
| C[Si](C)(C)C(=O)CC1CO1 | 2.92 ± 0.03 | 0.49 ± 0.03 |  |
| C=CC(=O)[Si](C)(C)C.C=O | 4.10 ± 0.03 | 0.90 ± 0.03 | loss of formaldehyde |

* * *

CC(=O)CC(=O)/C=C/C(O)[SiH3]

| product | barrier (eV) | reaction energy (eV) | kind |
|---|---|---|---|
| CC(=O)C/C(=C/C=C/O)O[SiH3] | 1.66 ± 0.03 | -0.87 ± 0.03 | [1,5] shift of a group |
| CC(=O)C/C(O)=C/C([SiH2-])C=[OH+] | 1.93 ± 0.03 | 1.25 ± 0.03 |  |
| CC(=O)CC(=O)C[C@H]1O[C@H]1[SiH3] | 2.93 ± 0.03 | 0.48 ± 0.03 |  |
| C=C(O)CC(=O)/C=C/C(O)[SiH3] | 3.17 ± 0.03 | 0.40 ± 0.03 | [1,3] hydrogen shift |
| CC1=CC(=O)C[C@H]([C@@H](O)[SiH3])O1 | 3.17 ± 0.03 | -0.39 ± 0.03 |  |
| C=CC(=O)CC(C)=O.O=C[SiH3] | 4.14 ± 0.03 | 0.93 ± 0.03 |  |

* * *

O=C/C=C/C(O)c1ccc(Cl)cc1

| product | barrier (eV) | reaction energy (eV) | kind |
|---|---|---|---|
| O=CC[C@H]1O[C@@H]1c1ccc(Cl)cc1 | 2.98 ± 0.04 | 0.50 ± 0.04 |  |
| Clc1ccccc1.O=C/C=C/C=O | 3.86 ± 0.04 | 0.63 ± 0.04 |  |

* * *

N#Cc1ccc(C(=O)/C=C/C(O)S)cc1

| product | barrier (eV) | reaction energy (eV) | kind |
|---|---|---|---|
| N#Cc1ccc(C2=CCC(O)SO2)cc1 | 2.27 ± 0.10 | 0.35 ± 0.05 |  |